Loss of ethane: 10 computed examples (gas phase, no zero-point energy; products apart; closed-shell steps only; machine-learned potential)

(barrier, reaction energy; eV)
CCC1(CO)C=CNC1 | CC.OCC1=CC=NC1 | 3.45 ± 0.03 | 0.60 ± 0.03
C/C=C(\CCC)C(C)O | C=CC(=C)C(C)O.CC | 3.30 ± 0.09 | 0.95 ± 0.02
CC#C/C(C)=N/CCC | C=NC(=C)C#CC.CC | 3.24 ± 0.09 | 0.98 ± 0.03
CCC/N=C(\C)[C@@H]1N[C@H]1C | C=NC(=C)[C@@H]1N[C@H]1C.CC | 3.70 ± 0.03 | 1.17 ± 0.03
CCC(=S)C(C)=C=N | CC.CC(=C=S)C#N | 3.13 ± 0.02 | 0.43 ± 0.03
CCC(F)(C#CSC)NC | C/N=C(/F)C#CSC.CC | 4.74 ± 0.03 | 0.74 ± 0.03
CC[C@@H](C)[C@@](C)(S)CC | CC.CCC(C)C(C)=S | 3.31 ± 0.03 | 0.68 ± 0.03
CCC(N)([SiH3])OC | CC.COC(=N)[SiH3] | 4.29 ± 0.02 | 0.20 ± 0.02
CCC(N)(F)SC | CC.CSC(=N)F | 4.56 ± 0.02 | 0.70 ± 0.02
CCC(O)=C1CC1 | CC.O=C=C1CC1 | 3.99 ± 0.01 | 0.78 ± 0.01